Computed activation energies (electronic energies, gas phase; relative to separate molecules; closed-shell steps only; machine-learned potential)

From N#CC1=C(N)N1.OC1NCCO1

| product | barrier (eV) | kind |
|---|---|---|
| N=C(C1=C(N)N1)N1CCOC1O | 2.38 ± 0.04 | addition |

From C=CC(C)=C=C=NC

| product | barrier (eV) | kind |
|---|---|---|
| CN=C=C1CC=C1C | 1.64 ± 0.02 | ring closure (ring of 4) |
| C#C.CC#C/C=N/C | 3.05 ± 0.02 | loss of acetylene |
| C/C=C1\CC1=C=NC | 3.20 ± 0.09 |  |
| C=CC(C)C#CN=C | 3.23 ± 0.02 | [1,5] hydrogen shift |
| C=C=C(C)C#CNC | 3.33 ± 0.02 | [1,5] hydrogen shift |

From C[C@@H]1[C@H](C)[C@H]1N

| product | barrier (eV) | kind |
|---|---|---|
| CCC(C)C=N | 2.67 ± 0.09 |  |
| C=CC(C)CN | 2.78 ± 0.02 |  |
| C[C-]1[C@@H](C)[C@@H]1[NH3+] | 3.28 ± 0.02 | [1,3] hydrogen shift |